Easiest reactions found, calculated (gas phase, no zero-point energy; products apart; closed-shell steps only)

Start: N=CCCl

| product | reaction energy (kcal/mol) | barrier (kcal/mol) |
|---|---|---|
| N/C=C/Cl | 2 ± 1 | 65 ± 1 |
| ClC1CN1 | 17 ± 1 | 70 ± 2 |
| C=CNCl | 28 ± 1 | 71 ± 2 |
| C=C=N.Cl | 21 ± 1 | 79 ± 1 |
| C1=NC1.Cl | 42 ± 1 | 88 ± 1 |
| N#CCCl.[H][H] | 20 ± 1 | 102 ± 1 |